Computed reactions, easiest found (electronic energies, gas phase; reactants and products apart; closed-shell steps only)

Reactant: CC1=C(C)C2CC=C1O2
Product: C=Cc1occ(C)c1C
Barrier: 12.3 ± 0.4 kcal/mol
Reaction energy: -72.6 ± 0.4 kcal/mol

Reactant: CC1=C(C)C2CC=C1O2
Product: CC1=CC[C@H]2C(=O)[C@@]12C
Barrier: 40.8 ± 2.2 kcal/mol
Reaction energy: -49.5 ± 0.4 kcal/mol

Reactant: CC1=C(C)C2CC=C1O2
Product: C=C1C(C)=C2CCC1O2
Barrier: 56.8 ± 0.4 kcal/mol
Reaction energy: -15.6 ± 0.4 kcal/mol

---

Reactant: C/C=C(\Cl)CN.C=C(O)C1=CC1
Product: C[C@H]1[C@@H]2CC2=C(O)C[C@]1(Cl)CN
Barrier: 27.3 ± 0.8 kcal/mol
Reaction energy: -46.8 ± 0.8 kcal/mol

Reactant: C/C=C(\Cl)CN.C=C(O)C1=CC1
Product: C[C@H]1[C@H]2CC2=C(O)C[C@]1(Cl)CN
Barrier: 29.0 ± 0.8 kcal/mol
Reaction energy: -45.5 ± 0.8 kcal/mol

Reactant: C/C=C(\Cl)CN.C=C(O)C1=CC1
Product: C/C=C(\Cl)CNCC(O)=C1CC1
Barrier: 42.7 ± 0.8 kcal/mol
Reaction energy: -29.7 ± 0.8 kcal/mol

Reactant: C/C=C(\Cl)CN.C=C(O)C1=CC1
Product: C=C(OC(Cl)(CC)CN)C1=CC1
Barrier: 48.3 ± 0.8 kcal/mol
Reaction energy: -14.9 ± 0.8 kcal/mol

Reactant: C/C=C(\Cl)CN.C=C(O)C1=CC1
Product: C/C=C(\Cl)CNCC(O)C1=CC1
Barrier: 53.3 ± 0.8 kcal/mol
Reaction energy: -13.6 ± 0.8 kcal/mol

Reactant: C/C=C(\Cl)CN.C=C(O)C1=CC1
Product: C=C(O[C@H](C)[C@@H](Cl)CN)C1=CC1
Barrier: 54.7 ± 0.8 kcal/mol
Reaction energy: -13.8 ± 0.8 kcal/mol

---

Reactant: C=C(F)CC1=C(C)C(=S)CO1
Product: C=C(F)CC(=O)/C(C)=C1\CS1
Barrier: 32.5 ± 0.8 kcal/mol
Reaction energy: 16.4 ± 0.8 kcal/mol

Reactant: C=C(F)CC1=C(C)C(=S)CO1
Product: C=C1C(=S)CO[C@]12C[C@@]2(C)F
Barrier: 52.7 ± 0.8 kcal/mol
Reaction energy: 25.9 ± 0.8 kcal/mol

Reactant: C=C(F)CC1=C(C)C(=S)CO1
Product: CC1=C([C@H]2C[C@H]2F)OCC1=S
Barrier: 73.0 ± 0.8 kcal/mol
Reaction energy: 12.2 ± 0.8 kcal/mol

Reactant: C=C(F)CC1=C(C)C(=S)CO1
Product: CC1=C([C@H]2C[C@@H]2F)OCC1=S
Barrier: 75.8 ± 0.8 kcal/mol
Reaction energy: 8.5 ± 0.8 kcal/mol

Reactant: C=C(F)CC1=C(C)C(=S)CO1
Product: CC1=C(/C=C(/C)F)OCC1=S
Barrier: 75.9 ± 0.8 kcal/mol
Reaction energy: -4.4 ± 0.8 kcal/mol

Reactant: C=C(F)CC1=C(C)C(=S)CO1
Product: C=C(F)/C=C1/[OH+]CC([S-])=C1C
Barrier: 77.0 ± 0.8 kcal/mol
Reaction energy: 57.7 ± 0.8 kcal/mol

Reactant: C=C(F)CC1=C(C)C(=S)CO1
Product: C=C(F)CC1[O+]=CC([S-])=C1C
Barrier: 108.6 ± 2.1 kcal/mol
Reaction energy: 30.4 ± 2.1 kcal/mol

---

Reactant: CC(S)CCF.N[C@H]1C(S)[C@@H]1N
Product: CC(S)CCF.N=CC(N)CS
Barrier: 38.3 ± 0.8 kcal/mol
Reaction energy: -11.8 ± 0.8 kcal/mol

---

Reactant: CCOC(O)CCl
Product: CCO.O=CCCl
Barrier: 46.1 ± 0.5 kcal/mol
Reaction energy: 17.5 ± 0.5 kcal/mol

Reactant: CCOC(O)CCl
Product: CCOC(C)=O.Cl
Barrier: 57.9 ± 0.6 kcal/mol
Reaction energy: -11.3 ± 0.5 kcal/mol

Reactant: CCOC(O)CCl
Product: CCO/C=C/Cl.O
Barrier: 71.1 ± 0.5 kcal/mol
Reaction energy: 20.5 ± 0.5 kcal/mol

Reactant: CCOC(O)CCl
Product: CCO/C=C\Cl.O
Barrier: 71.5 ± 0.5 kcal/mol
Reaction energy: 21.1 ± 0.5 kcal/mol

Reactant: CCOC(O)CCl
Product: C=C.OC(O)CCl
Barrier: 71.7 ± 0.5 kcal/mol
Reaction energy: 18.2 ± 0.5 kcal/mol

Reactant: CCOC(O)CCl
Product: C=C(O)OCC.Cl
Barrier: 71.9 ± 0.5 kcal/mol
Reaction energy: 14.5 ± 0.5 kcal/mol

Reactant: CCOC(O)CCl
Product: CCO.O/C=C/Cl
Barrier: 74.7 ± 0.5 kcal/mol
Reaction energy: 26.0 ± 0.5 kcal/mol

Reactant: CCOC(O)CCl
Product: CCOC=O.CCl
Barrier: 85.5 ± 0.5 kcal/mol
Reaction energy: 1.7 ± 0.5 kcal/mol

---

Reactant: C=C(O)C(C)N(O)CC
Product: C=C(O)C(C)/N=C/C.O
Barrier: 55.1 ± 0.7 kcal/mol
Reaction energy: -25.5 ± 0.6 kcal/mol

Reactant: C=C(O)C(C)N(O)CC
Product: CCN1O[C@](C)(O)[C@@H]1C
Barrier: 57.8 ± 0.7 kcal/mol
Reaction energy: -1.5 ± 0.6 kcal/mol

Reactant: C=C(O)C(C)N(O)CC
Product: CCN(O)C(C)C(C)=O
Barrier: 62.5 ± 0.7 kcal/mol
Reaction energy: -8.7 ± 0.6 kcal/mol

Reactant: C=C(O)C(C)N(O)CC
Product: C=C(O)/C(C)=N\CC.O
Barrier: 64.0 ± 0.6 kcal/mol
Reaction energy: -20.7 ± 0.6 kcal/mol

Reactant: C=C(O)C(C)N(O)CC
Product: C=C.C=C(O)C(C)NO
Barrier: 78.4 ± 0.6 kcal/mol
Reaction energy: 24.1 ± 0.6 kcal/mol

---

Reactant: CC(C)CC(C)CC#CC=O
Product: CC(C)CC(C)C=C=C=CO
Barrier: 63.1 ± 0.4 kcal/mol
Reaction energy: 14.7 ± 0.4 kcal/mol

Reactant: CC(C)CC(C)CC#CC=O
Product: C#CCC(C)CC(C)C.[C-]#[O+]
Barrier: 81.8 ± 0.5 kcal/mol
Reaction energy: 0.3 ± 0.4 kcal/mol

---

Reactant: C/C=N/C(=N)C(C)=C(C)C
Product: CC#N.CC(=C=N)C(C)C
Barrier: 54.5 ± 0.7 kcal/mol
Reaction energy: 13.9 ± 0.7 kcal/mol

Reactant: C/C=N/C(=N)C(C)=C(C)C
Product: C/C=N/C#N.CC=C(C)C
Barrier: 97.8 ± 0.7 kcal/mol
Reaction energy: 15.6 ± 0.7 kcal/mol

---

Reactant: C/C=C/C=C(/CN)OCl
Product: CC(Cl)/C=C\C(=O)CN
Barrier: 7.5 ± 0.6 kcal/mol
Reaction energy: -52.2 ± 0.6 kcal/mol

Reactant: C/C=C/C=C(/CN)OCl
Product: C/C=C/C=C(\O)C(N)Cl
Barrier: 15.0 ± 2.1 kcal/mol
Reaction energy: -50.4 ± 0.6 kcal/mol

Reactant: C/C=C/C=C(/CN)OCl
Product: CC(Cl)/C=C/C(=O)CN
Barrier: 18.2 ± 2.2 kcal/mol
Reaction energy: -53.0 ± 0.6 kcal/mol

---

Reactant: CNC1=C(C)CN=C=C1
Product: CNc1ccncc1C
Barrier: 50.5 ± 0.6 kcal/mol
Reaction energy: -77.4 ± 0.6 kcal/mol

Reactant: CNC1=C(C)CN=C=C1
Product: CNC1=C(C)C=N[C]C1
Barrier: 62.5 ± 2.1 kcal/mol
Reaction energy: 9.3 ± 2.1 kcal/mol

Reactant: CNC1=C(C)CN=C=C1
Product: C=C(C)/C(CC#N)=N\C
Barrier: 62.9 ± 0.6 kcal/mol
Reaction energy: -46.3 ± 0.6 kcal/mol

---

Reactant: OC1(Br)NC=NCO1
Product: Br.O=C1NC=NCO1
Barrier: 8.0 ± 0.6 kcal/mol
Reaction energy: -4.4 ± 0.6 kcal/mol

Reactant: OC1(Br)NC=NCO1
Product: Br.OC1=NC=NCO1
Barrier: 15.4 ± 0.6 kcal/mol
Reaction energy: 8.6 ± 0.6 kcal/mol

Reactant: OC1(Br)NC=NCO1
Product: C=NC(Br)NC(=O)O
Barrier: 23.0 ± 0.6 kcal/mol
Reaction energy: -10.2 ± 0.6 kcal/mol

Reactant: OC1(Br)NC=NCO1
Product: Br.C=N/C=N\C(=O)O
Barrier: 31.7 ± 0.6 kcal/mol
Reaction energy: 13.9 ± 0.6 kcal/mol

---

Reactant: CC[C@H]1NN[C@@]1(C)O
Product: CCC(NN)C(C)=O
Barrier: 37.5 ± 0.6 kcal/mol
Reaction energy: -13.1 ± 0.6 kcal/mol

Reactant: CC[C@H]1NN[C@@]1(C)O
Product: CCC1NN=C1C.O
Barrier: 57.0 ± 0.6 kcal/mol
Reaction energy: 9.8 ± 0.6 kcal/mol

Reactant: CC[C@H]1NN[C@@]1(C)O
Product: CCCNNC(C)=O
Barrier: 81.8 ± 0.6 kcal/mol
Reaction energy: -24.7 ± 0.6 kcal/mol